Easiest reactions found, calculated (electronic energies, gas phase; products apart; from a machine-learned potential)

{"reactant": "O=C=C/C=C/C1CC1", "reactions_kcal_mol": [{"product": "O=C1C=CC1C1CC1", "barrier": 29.9, "reaction_energy": 3.2, "error": 0.3, "type": "ring closure (ring of 4)"}, {"product": "C=C/C=C\\CC=C=O", "barrier": 57.0, "reaction_energy": -4.6, "error": 2.0}, {"product": "O=C/C=C\\C=C1CC1", "barrier": 76.1, "reaction_energy": 7.9, "error": 0.3, "type": "[1,5] hydrogen shift"}, {"product": "O=C/C=C\\[C@@H]1[C@@H]2C[C@H]12", "barrier": 79.6, "reaction_energy": 20.4, "error": 0.3}, {"product": "OC1=CC1C=C1CC1", "barrier": 82.2, "reaction_energy": 52.9, "error": 0.3}, {"product": "O=C/C=C\\[C@H]1[C@@H]2C[C@H]12", "barrier": 84.3, "reaction_energy": 18.6, "error": 0.3}, {"product": "OC#C/C=C/C1CC1", "barrier": 89.5, "reaction_energy": 31.0, "error": 0.4}]}
{"reactant": "NC/C=C\\C=C=O", "reactions_kcal_mol": [{"product": "N/C=C/C=C\\C=O", "barrier": 23.2, "reaction_energy": -10.7, "error": 0.5, "type": "[1,5] hydrogen shift"}, {"product": "NCC1C=CC1=O", "barrier": 33.8, "reaction_energy": 2.1, "error": 0.5, "type": "ring closure (ring of 4)"}, {"product": "NC1CC=CC1=O", "barrier": 72.7, "reaction_energy": -25.1, "error": 0.5}]}
{"reactant": "O=C=C/C=C/CCO", "reactions_kcal_mol": [{"product": "O=C1C=CC1CCO", "barrier": 31.1, "reaction_energy": 0.5, "error": 0.3, "type": "ring closure (ring of 4)"}, {"product": "C=CCC=C=O.C=O", "barrier": 49.9, "reaction_energy": 23.6, "error": 0.3, "type": "loss of formaldehyde"}, {"product": "O=C/C=C\\[C@H]1C[C@@H]1O", "barrier": 70.3, "reaction_energy": 7.0, "error": 0.3}, {"product": "C=C/C=C/C=C=O.O", "barrier": 72.6, "reaction_energy": 6.6, "error": 0.3, "type": "loss of water"}, {"product": "OC/C=C/C1C=C1O", "barrier": 74.1, "reaction_energy": 42.2, "error": 0.3}, {"product": "O=C=CCC1CCO1", "barrier": 74.3, "reaction_energy": 10.2, "error": 0.3}]}
{"reactant": "CC(C)(C)/C=C/C=C=O", "reactions_kcal_mol": [{"product": "CC(C)(C)C1C=CC1=O", "barrier": 31.2, "reaction_energy": 2.4, "error": 0.4, "type": "ring closure (ring of 4)"}, {"product": "CC1(C)CC1/C=C\\C=O", "barrier": 72.3, "reaction_energy": 7.7, "error": 0.4}, {"product": "CC1(C)CC1CC=C=O", "barrier": 85.6, "reaction_energy": 10.4, "error": 2.0}, {"product": "C#CC(C)(C)C.C#CO", "barrier": 89.3, "reaction_energy": 71.0, "error": 0.4}, {"product": "CC(C)(C)/C=C/C#CO", "barrier": 89.5, "reaction_energy": 30.9, "error": 0.4}]}